Loss of isocyanic acid, calculated (gas phase, no zero-point energy; products apart; closed-shell steps only; ±0.6 kcal/mol)

barrier, reaction energy in kcal/mol
- CC(C)C(=S)CC(=N)O → C=C(S)C(C)C.N=C=O: 36.7, +7.2
- C=C(C)C(=C)OC(N)=O → C=C(C)C(C)=O.N=C=O: 46.9, +6.3
- CCC(=C=O)C(N)=O → CCC=C=O.N=C=O: 61.2, +20.4
- CCSC(=O)C(=O)C(N)=O → CCSC(O)=C=O.N=C=O: 60.4, +38.0
- C=C(N)CC(=N)O → C=C(C)N.N=C=O: 31.2, +4.2
- C=C(C)C(=C)OC(N)=O → C=C(C)C(=C)O.N=C=O: 53.9, +17.4
- C/C(=N/C1CC1)C(N)=O → C/C=N/C1CC1.N=C=O: 80.5, +14.0
- CCC(=C=O)C(N)=O → CCC#CO.N=C=O: 61.7, +50.0
- CC(OCCl)(C(N)=O)C1CC1 → CC(OCCl)C1CC1.N=C=O: 93.9, +17.3